Calculated reactions, lowest barriers found (gas phase, electronic energies; products apart)

**OCC(=S)/N=C\CCBr**
- OC/C(S)=N/C=C/CBr: reaction energy +2.7 ± 0.6 kcal/mol, barrier 27.8 ± 0.6 kcal/mol  ([1,5] hydrogen shift)

---

**O/C=C\SN=C=NS**
- N#CN(S)C(O)C=S: reaction energy -9.4 ± 0.6 kcal/mol, barrier 15.8 ± 0.6 kcal/mol  ([3,3] sigmatropic shift)
- N#C/N=[SH]\S/C=C\O: reaction energy +3.4 ± 0.6 kcal/mol, barrier 27.3 ± 2.1 kcal/mol  ([1,4] shift of a group)
- N=C=NS.O=CC=S: reaction energy +10.2 ± 0.6 kcal/mol, barrier 29.2 ± 0.6 kcal/mol
- O/C=C\S/N=C/N=S: reaction energy +11.0 ± 2.1 kcal/mol, barrier 62.3 ± 2.1 kcal/mol  ([1,3] hydrogen shift)